Computed reactions, easiest found (gas phase, electronic energies; relative to separate molecules; ±0.8 kcal/mol)

From Brc1ncon1.C=NC/C=C\N

| product | reaction energy (kcal/mol) | barrier (kcal/mol) | kind |
|---|---|---|---|
| C=NC[C@@H](C=N)[C@H]1NC(Br)=NO1 | -1 | 40 | addition |